Calculated barriers (gas phase, no zero-point energy; relative to separate molecules; from a machine-learned potential)

Reactions of NC(N)SC(N)P
→ N=CN.NC(P)S: activation energy 108 ± 2 kJ/mol
→ NCPSC(N)N: activation energy 203 ± 2 kJ/mol
→ NC(N)S.NC=P: activation energy 205 ± 2 kJ/mol
→ N=CP.NC(N)S: activation energy 206 ± 2 kJ/mol
→ N=CSC(N)N.P: activation energy 240 ± 2 kJ/mol
→ N.N=CSC(N)P: activation energy 253 ± 2 kJ/mol

Reactions of CC1=C(O)C1F.CCn1ocnoo1
→ CC(=C=O)CF.CCn1ocnoo1: activation energy 147 ± 4 kJ/mol

Reactions of CCC1=C(F)S[C@@H]2C[C@H]12
→ C=C/C=C(/CC)C(F)=S: activation energy 204 ± 3 kJ/mol
→ CCC(C(F)=S)C1C=C1: activation energy 359 ± 9 kJ/mol
→ CCC(C(F)=S)=C1CC1: activation energy 380 ± 3 kJ/mol

Reactions of C#CF.CCC(=N)S
→ C=C(F)NC(=S)CC: activation energy 109 ± 2 kJ/mol